Calculated relative energies of isomers, kcal/mol (electronic energies, gas phase; best shapes found; from a machine-learned potential)

O=C1C=CCC(c2ccc(Cl)cc2)C1  0.0
OC1=CC=CC(c2ccc(Cl)cc2)C1  10.4 ± 1.0
O=C1C[C@H]2C[C@H]3[C@@H]1[C@@H]1C=C(Cl)[C@H]3C=C21  65.2 ± 1.0

CCC[C@]1(C)S[C@@]1(C)F  0.0
CCC[C@]1(C)S[C@]1(C)F  0.0
C=C(CCC)C(C)(F)S  6.5 ± 0.6

O=CC1CC=CC(=O)C1  0.0
O=C1C[C@H]2C=C[C@@H]1OC2  10.5 ± 0.4
O=CC1C=C(O)C=CC1  12.2 ± 0.4
C=CC1OC=CCC1=O  23.2 ± 0.4
O=CC1CC=C=C(O)C1  51.4 ± 0.4
C1=C2C[C@H]3C[C@@H]1O[C@H]3O2  72.5 ± 0.4

O=CC1=NCC(=S)OC1  0.0
O=CC1COC(=S)C=N1  0.9 ± 0.6
O=CC(=C\O)/N=C\C=S  11.5 ± 0.6
O=C/C(CO)=N/C=C=S  24.1 ± 0.6

C=C1CCC1Br  0.0
C=CC1(Br)CC1  2.9 ± 0.4
Br[C@]12CC[C@H]1C2  7.8 ± 0.4
BrC1CC12CC2  16.6 ± 0.4
CCC1=CC1Br  19.4 ± 0.4
BrCCC1=CC1  25.5 ± 0.4

COC1(C)CCNCN1C  0.0
C=NCCC(C)(NC)OC  11.3 ± 0.7
C=NC(C)(CCNC)OC  13.7 ± 0.7
COC1(C)CCN(C)N1C  21.1 ± 0.7
C=NN(C)C(C)(CC)OC  21.9 ± 0.7